Lowest calculated barriers found (electronic energies, gas phase; products apart; closed-shell steps only; from a machine-learned potential)

reactant: C=CCO/C=C/COC
product: C=CCC(C=O)COC
barrier: 31.3 ± 0.4 kcal/mol
reaction energy: -17.6 ± 0.4 kcal/mol

reactant: C=CCO/C=C/COC
product: C=CC.COCC=C=O
barrier: 50.9 ± 0.4 kcal/mol
reaction energy: +4.0 ± 0.4 kcal/mol

reactant: C=CCO/C=C/COC
product: C=CCOCC=C.C=O
barrier: 51.7 ± 0.5 kcal/mol
reaction energy: +14.2 ± 0.4 kcal/mol

reactant: C=CCO/C=C/COC
product: C=C[CH-]/[O+]=C\CCOC
barrier: 57.6 ± 0.4 kcal/mol
reaction energy: +38.1 ± 0.4 kcal/mol

reactant: C=CCO/C=C/COC
product: C=C=C.COCCC=O
barrier: 59.6 ± 0.4 kcal/mol
reaction energy: +16.9 ± 0.4 kcal/mol

reactant: C=CCO/C=C/COC
product: C=CCO/C=C/C.C=O
barrier: 75.0 ± 2.0 kcal/mol
reaction energy: +8.2 ± 0.4 kcal/mol

reactant: C=CCO/C=C/COC
product: COCC1=COCC1C
barrier: 92.4 ± 0.4 kcal/mol
reaction energy: -20.7 ± 0.4 kcal/mol

---

reactant: C#C/C=C\OCC(=C)[SiH3]
product: C#CC(C=O)CC(=C)[SiH3]
barrier: 33.5 ± 0.6 kcal/mol
reaction energy: -13.8 ± 0.6 kcal/mol

---

reactant: CN(C)C1C=COC1
product: C1=CCOC1.C=NC
barrier: 55.2 ± 0.6 kcal/mol
reaction energy: +19.7 ± 0.6 kcal/mol

reactant: CN(C)C1C=COC1
product: C/C(=C\C=O)N(C)C
barrier: 64.7 ± 0.6 kcal/mol
reaction energy: -10.8 ± 0.6 kcal/mol

reactant: CN(C)C1C=COC1
product: C=C(CC=O)N(C)C
barrier: 67.9 ± 2.1 kcal/mol
reaction energy: -4.5 ± 0.6 kcal/mol

reactant: CN(C)C1C=COC1
product: CN(C)[C-]1C=C[OH+]C1
barrier: 86.3 ± 0.6 kcal/mol
reaction energy: +76.7 ± 0.6 kcal/mol

reactant: CN(C)C1C=COC1
product: CN(C)[C@@H]1[C@@H]2CO[C@@H]21
barrier: 97.1 ± 0.6 kcal/mol
reaction energy: +34.2 ± 0.6 kcal/mol